Loss of hydrogen fluoride, calculated (gas phase, electronic energies; products apart; closed-shell steps only; ±0.6 kcal/mol)

(barrier, reaction energy; kcal/mol)
C/C(O)=C(/CF)ON>>C=C(ON)C(C)=O.F  26.9  -2.8
C[C@H](CF)CC1=C[C@H]1C>>C=C(C)CC1=CC1C.F  63.5  11.7
N=C(F)C(S)CO>>F.N=C1OCC1S  52.7  18.4
CP(C)CCC(F)F>>CP(C)C/C=C\F.F  69.3  20.5
NC(=O)CCC(F)(F)F>>F.NC(=O)CC=C(F)F  73.5  33.0
C=C(F)C1=NCCC1>>C#CC1=NCCC1.F  80.4  27.9
C/N=C(/Br)C(C)(O)F>>C=N/C(Br)=C(\C)O.F  60.8  7.8
C[C@@H](C#CN)[C@H](C)F>>C=CC(C)C#CN.F  60.6  18.4
CS(=O)(=O)CCC(F)F>>CS(=O)(=O)C/C=C\F.F  71.0  23.3
CCC(C)(F)C(=O)Cl>>C/C=C(/C)C(=O)Cl.F  65.6  12.5